Isomers, calculated energies in kcal/mol (electronic energies, gas phase; best shapes found; ±0.6 kcal/mol)

isomer,energy
C#C/C(=C\[SiH2]C)OCC,0.0
CCOC1=C=C[SiH](C)C1,6.7
C=C=C(/C=[SiH]/C)OCC,17.6
C=C=C(OCC)C1C[SiH2]1,21.3